Loss of hydrogen bromide, calculated barrier and reaction energy (electronic energies, gas phase; products apart; closed-shell steps only; ±0.6 kcal/mol)

barrier, reaction energy in kcal/mol
BrC(Br)C1CCCO1 | Br.Br/C=C1/CCCO1 | 60 | 15
C=C1C=C(OC)CCC1(C)Br | Br.C=C1C=C(OC)CCC1=C | 46 | 22
CC1=CC[C@@](C)(Br)[C@@H]2CN12 | Br.CC1=CCC(C)=C2CN12 | 52 | 34
C=CN1C(N)=CC1Br | Br.C=CN1C=CC1=N | 67 | 20
C[SiH2]NC(Cl)(Br)ON | Br.C[SiH2]/N=C(/Cl)ON | 19 | 10
CCCC(C)(N)Br | Br.C=C(N)CCC | 23 | 23